Calculated barriers (electronic energies, gas phase; relative to separate molecules; closed-shell steps only; machine-learned potential)

Reactant: CCOC(C)(C)C(C)(C)Br
Product: CCOC(C)(C)C(C)CBr
Barrier: 253 ± 3 kJ/mol

Reactant: CCOC(C)(C)C(C)(C)Br
Product: C=C.CC(C)(O)C(C)(C)Br
Barrier: 287 ± 3 kJ/mol

Reactant: CSC1(S)CCCO1
Product: CSC(=S)CCCO
Barrier: 146 ± 2 kJ/mol

Reactant: CSC1(S)CCCO1
Product: CS.S=C1CCCO1
Barrier: 150 ± 2 kJ/mol

Reactant: CSC1(S)CCCO1
Product: CS.SC1=CCCO1
Barrier: 243 ± 2 kJ/mol

Reactant: CSC1(S)CCCO1
Product: CC1(SS)CCCO1
Barrier: 260 ± 2 kJ/mol

Reactant: CSC1(S)CCCO1
Product: CCCOC(=S)SC
Barrier: 313 ± 2 kJ/mol

Reactant: CSC1(S)CCCO1
Product: CS/C(S)=C\CCO
Barrier: 315 ± 2 kJ/mol

Reactant: CSC1(S)CCCO1
Product: C=CCC(O)(S)SC
Barrier: 350 ± 2 kJ/mol

Reactant: CCC1=C([C]S)C1O
Product: CC/C(C#CS)=C/O
Barrier: 10 ± 2 kJ/mol

Reactant: CCC1=C([C]S)C1O
Product: CCC#C/C(S)=C/O
Barrier: 67 ± 2 kJ/mol

Reactant: CCC1=C([C]S)C1O
Product: CCC1=CC1=C=S.O
Barrier: 116 ± 3 kJ/mol

Reactant: C=CNC(CC)CN
Product: CC[C@@H]1CN[C@@H](C)N1
Barrier: 240 ± 2 kJ/mol

Reactant: C=CNC(CC)CN
Product: C/C=C\CN.CC=N
Barrier: 248 ± 2 kJ/mol

Reactant: C=CNC(CC)CN
Product: C/C=N/C(CC)CN
Barrier: 271 ± 2 kJ/mol

Reactant: C=CNC(CC)CN
Product: C=CN.CC/C=C/N
Barrier: 352 ± 2 kJ/mol

Reactant: C=CNC(CC)CN
Product: C/C=C/CN.C=CN
Barrier: 353 ± 2 kJ/mol

Reactant: C=CNC(CC)CN
Product: C[C@@H]1CC[C@@H](CN)N1
Barrier: 389 ± 2 kJ/mol

Reactant: C=CNC(CC)CN
Product: C=C/N=C/CC.CN
Barrier: 435 ± 3 kJ/mol

Reactant: C=CNC(CC)CN
Product: C=CNCCC.C=N
Barrier: 455 ± 2 kJ/mol

Reactant: COCOC(=[NH2+])Cc1ccncc1
Product: C=O.COC(=[NH2+])Cc1ccncc1
Barrier: 297 ± 4 kJ/mol

Reactant: COCOC(=[NH2+])Cc1ccncc1
Product: C=[O+]C.Cc1ccncc1.N=C=O
Barrier: 430 ± 4 kJ/mol

Reactant: C=NC/C(Cl)=C(\S)CC
Product: C=C(Cl)C(=S)CC.C=N
Barrier: 127 ± 3 kJ/mol

Reactant: C=NC/C(Cl)=C(\S)CC
Product: CCC(=S)C1(Cl)CN1C
Barrier: 152 ± 3 kJ/mol

Reactant: C=NC/C(Cl)=C(\S)CC
Product: C#N.C=C(Cl)C(S)CC
Barrier: 199 ± 3 kJ/mol

Reactant: C=NC/C(Cl)=C(\S)CC
Product: C=N/C=C(/Cl)C(=S)CC.[H][H]
Barrier: 252 ± 3 kJ/mol

Reactant: C=NC/C(Cl)=C(\S)CC
Product: CCC1=C(Cl)CN(C)S1
Barrier: 311 ± 3 kJ/mol

Reactant: CC(F)N1CO1.NN/C=C(\N)O
Product: C[C@@H](F)N(CO)[C@H](NN)C(N)=O
Barrier: 93 ± 9 kJ/mol

Reactant: C[C@@]1(F)COC[C@@H]1Br
Product: C=C1COCC1Br.F
Barrier: 256 ± 2 kJ/mol

Reactant: C[C@@]1(F)COC[C@@H]1Br
Product: Br.CC1(F)C=COC1
Barrier: 256 ± 2 kJ/mol

Reactant: C[C@@]1(F)COC[C@@H]1Br
Product: CC1=COCC1Br.F
Barrier: 263 ± 2 kJ/mol

Reactant: C[C@@]1(F)COC[C@@H]1Br
Product: C[C@H](Br)[C@](C)(F)C=O
Barrier: 346 ± 9 kJ/mol

Reactant: C[C@@]1(F)COC[C@@H]1Br
Product: C[C@@H]1COC[C@@]1(F)Br
Barrier: 364 ± 2 kJ/mol

Reactant: C[C@@]1(F)COC[C@@H]1Br
Product: CC(C)(F)C(Br)C=O
Barrier: 365 ± 9 kJ/mol

Reactant: CBC(C)CC.O=C1ON2CC12
Product: CC[C@@H](C)B(C)ON1C[C@H]1C=O
Barrier: 48 ± 4 kJ/mol

Reactant: CBC(C)CC.O=C1ON2CC12
Product: CC[C@@H](C)BON1C[C@H]1C(C)=O
Barrier: 103 ± 4 kJ/mol

Reactant: C/C(=C/O)SC(C)(C)Cl
Product: C=C(C)Cl.CC(=S)CO
Barrier: 252 ± 3 kJ/mol

Reactant: C/C(=C/O)SC(C)(C)Cl
Product: CC(C=O)SC(C)(C)Cl
Barrier: 291 ± 3 kJ/mol

Reactant: CC#CCC=N.CC(Br)C1=NC1
Product: CC#CCC(N)N1C/C1=C(/C)Br
Barrier: 127 ± 4 kJ/mol

Reactant: CC#CCC=N.CC(Br)C1=NC1
Product: C=C=C(CC=N)[C@@]1([C@@H](C)Br)CN1
Barrier: 128 ± 4 kJ/mol

Reactant: CCCSPC
Product: C=CC.CPS
Barrier: 308 ± 2 kJ/mol

Reactant: CCCSPC
Product: CPSC(C)C
Barrier: 385 ± 2 kJ/mol

Reactant: CCCSPC
Product: C.C1CPSC1
Barrier: 429 ± 2 kJ/mol